Calculated start, saddle point and product (electronic energies, gas phase; ±0.03 eV)

NC1=C(F)SCC1 → NC1(C(F)=S)CC1 ([1,3] shift of a group)

Reactant (Å):
N 1.6 -1.2 -0.2
C 0.5 -0.4 -0.3
C -0.1 -0.1 -1.4
F 0.2 -0.6 -2.6
S -1.3 1.2 -1.3
C -1.3 0.9 0.5
C 0.1 0.4 0.9
H 1.8 -1.8 -1.0
H 1.6 -1.9 0.6
H -1.6 1.9 1.0
H -2.1 0.2 0.7
H 0.8 1.2 1.1
H -0.0 -0.2 1.8

Transition state (Å), 2.27 eV above it:
N 1.3 -1.3 -0.2
C 0.5 -0.2 -0.3
C 0.0 0.2 -1.6
F 0.3 -0.6 -2.6
S -0.9 1.5 -1.8
C -1.4 0.7 0.9
C 0.1 0.5 0.9
H 1.5 -1.9 -1.1
H 1.4 -1.8 0.7
H -1.8 1.4 1.6
H -2.0 -0.1 0.6
H 0.6 1.5 1.0
H 0.4 -0.1 1.8

Product (Å), at +0.58 eV:
N 0.6 -1.5 -0.1
C 0.1 -0.2 -0.1
C 0.2 0.6 -1.4
F 0.8 -0.1 -2.3
S -0.2 2.2 -1.6
C -1.1 0.1 0.7
C 0.2 0.6 1.2
H 0.2 -2.1 -0.8
H 1.6 -1.5 -0.3
H -1.8 0.8 0.4
H -1.5 -0.8 1.2
H 0.4 1.6 1.1
H 0.7 0.0 2.0

Changing bonds at start, saddle and product (Å; atoms numbered as listed): S5–C6 1.82, 2.85, 3.26; C2–C6 2.42, 2.49, 1.52


O=C1NCC=C=C1Cl → C#C/C(Cl)=C(/[O-])[NH+]=C (ring opening)

Reactant (Å):
O 2.6 0.2 -0.2
C 1.4 0.1 -0.0
N 0.4 -0.0 -1.0
C -1.0 -0.3 -0.8
C -1.4 0.5 0.5
C -0.5 0.4 1.4
C 0.8 0.0 1.4
Cl 1.6 -0.9 2.5
H 0.8 -0.1 -1.9
H -1.2 -1.3 -0.7
H -1.5 0.1 -1.6
H -2.1 1.3 0.4

Transition state (Å), 1.73 eV above it:
O 2.6 0.1 -0.3
C 1.4 0.1 -0.0
N 0.5 -0.3 -1.1
C -0.8 0.0 -1.2
C -1.7 0.1 0.9
C -0.5 0.2 1.4
C 0.8 0.1 1.3
Cl 1.8 -0.3 2.6
H 0.8 -1.1 -1.6
H -1.4 -0.6 -1.8
H -1.1 1.1 -1.0
H -2.6 0.6 0.8

Product (Å), at +1.24 eV:
O 2.6 -0.3 -0.3
C 1.4 -0.2 0.0
N 0.5 -0.4 -1.2
C -0.5 0.2 -1.6
C -1.9 0.2 1.5
C -0.7 0.1 1.3
C 0.7 0.1 1.2
Cl 1.7 0.3 2.6
H 1.0 -1.0 -1.8
H -1.0 0.0 -2.6
H -1.0 0.9 -0.9
H -2.9 0.2 1.7

Bond lengths, start to saddle to product (Å; atoms in order): C4–C5 1.51, 2.29, 3.38


C=C[C@]1(OC)SCC[Si@H]1C → C=C[C]SCC[SiH](C)OC

Reactant (Å):
C -0.2 0.2 3.1
C 0.1 -0.5 2.1
C -0.4 -0.2 0.7
O -0.7 1.2 0.5
C 0.4 2.1 0.7
S -2.0 -1.0 0.5
C -2.1 -0.8 -1.3
C -0.8 -1.3 -2.0
Si 0.6 -0.9 -0.8
C 1.8 0.2 -1.6
H -0.7 1.1 3.1
H 0.2 -0.1 4.1
H 0.6 -1.4 2.1
H 0.5 2.4 1.8
H 0.3 3.0 0.1
H 1.4 1.6 0.5
H -2.3 0.2 -1.5
H -3.0 -1.4 -1.6
H -0.9 -2.4 -2.1
H -0.7 -0.9 -2.9
H 1.3 -2.1 -0.3
H 2.7 0.4 -1.0
H 2.2 -0.3 -2.5
H 1.4 1.1 -1.9

Transition state (Å), 1.31 eV above it:
C -0.4 -0.0 3.2
C 0.0 -0.7 2.2
C -0.5 -0.7 0.8
O -0.0 1.0 0.0
C 0.8 1.9 0.7
S -2.2 -0.8 0.7
C -2.3 -0.7 -1.1
C -1.0 -1.1 -1.8
Si 0.5 -0.6 -0.8
C 1.8 0.3 -1.9
H -1.3 0.6 3.1
H 0.0 -0.0 4.2
H 0.9 -1.3 2.4
H 0.4 2.2 1.7
H 0.9 2.8 0.1
H 1.8 1.5 0.8
H -2.5 0.4 -1.3
H -3.1 -1.3 -1.4
H -0.9 -2.2 -1.9
H -0.9 -0.7 -2.8
H 1.4 -1.8 -0.5
H 2.7 0.6 -1.4
H 2.1 -0.3 -2.7
H 1.3 1.2 -2.4

Product (Å), at +0.86 eV:
C -0.6 -0.4 3.6
C -0.3 -1.4 2.7
C -0.5 -1.2 1.2
O 0.2 1.3 -0.3
C 1.0 1.8 0.8
S -2.1 -0.9 0.8
C -2.1 -0.6 -0.9
C -0.8 -1.0 -1.6
Si 0.7 0.0 -1.2
C 1.4 0.7 -2.8
H -1.1 0.5 3.3
H -0.2 -0.5 4.6
H 0.3 -2.2 3.0
H 0.4 2.5 1.4
H 1.9 2.3 0.4
H 1.4 1.0 1.4
H -2.3 0.5 -1.1
H -2.9 -1.1 -1.3
H -0.5 -2.0 -1.4
H -0.9 -0.9 -2.7
H 1.8 -0.7 -0.6
H 2.3 1.4 -2.6
H 1.8 -0.1 -3.5
H 0.7 1.3 -3.3

Changing bonds at start, saddle and product (Å; atoms numbered as listed): C3–O4 1.43, 1.89, 3.05; C3–Si9 1.92, 1.94, 3.06; O4–Si9 2.80, 1.85, 1.65